Calculated reactions, lowest barriers found (electronic energies, gas phase; reactants and products apart)

From CS.N#C/C=C\[SiH3]

| product | barrier (kcal/mol) | reaction energy (kcal/mol) |
|---|---|---|
| CSC([SiH3])CC#N | 46.9 ± 0.5 | -22.4 ± 0.5 |
| CSC(=N)/C=C\[SiH3] | 50.1 ± 0.5 | -10.1 ± 0.5 |

---

From N#C/C=C/C#N.c1c[nH]cn1

| product | barrier (kcal/mol) | reaction energy (kcal/mol) |
|---|---|---|
| N#C[C@@H]1[C@@H](C#N)[C@H]2C=N[C@@H]1N2 | 19.7 ± 0.8 | -3.5 ± 0.8 |
| N#CC[C@@H](C#N)[C@@H]1C=NC=N1 | 53.0 ± 0.8 | -8.2 ± 0.8 |
| N#CCC=C=Nc1ncc[nH]1 | 78.3 ± 0.8 | 0.8 ± 0.8 |

---

From N#C/C=C/Oc1ccccc1.P

| product | barrier (kcal/mol) | reaction energy (kcal/mol) |
|---|---|---|
| N=C(P)/C=C/Oc1ccccc1 | 53.7 ± 0.8 | -5.8 ± 0.8 |

---

From CCC(O)N(S)O[SiH3]

| product | barrier (kcal/mol) | reaction energy (kcal/mol) |
|---|---|---|
| CCC(O)/N=[SH]/O[SiH3] | 32.7 ± 0.6 | -4.1 ± 0.6 |
| CCC(O)N=S.O[SiH3] | 40.6 ± 0.6 | -6.7 ± 2.1 |
| CCC1O[SiH2]ON1S.[H][H] | 43.9 ± 0.6 | -6.8 ± 0.6 |
| CCC(O)N(S)[SiH2]O | 47.7 ± 2.1 | -65.5 ± 0.6 |
| CCC=O.[SiH3]ONS | 52.8 ± 0.6 | 18.9 ± 0.6 |